Substituent effects on [R]CC(=N)N (loss of ammonia), computed (gas phase, no zero-point energy; products apart; closed-shell steps only; lowest routes found)

R = 4-methoxyphenyl: COc1ccc(CC(=N)N)cc1 → COc1ccc(CC#N)cc1.N

barrier, reaction energy (kcal/mol)
dihydroxyboryl: 63.8 ± 0.5, 12.5 ± 0.5
hydroxymethyl: 64.6 ± 0.4, 11.6 ± 0.4
acetyl: 64.7 ± 0.5, 12.0 ± 0.5
chloromethyl: 65.1 ± 0.4, 10.0 ± 0.4
methoxycarbonyl: 65.2 ± 0.6, 13.7 ± 0.6
cyanomethyl: 65.2 ± 0.5, 11.7 ± 0.5
carbamoyl: 65.2 ± 0.5, 11.8 ± 0.5
difluoromethyl: 65.3 ± 0.5, 11.8 ± 0.5
methyl: 65.3 ± 0.3, 7.8 ± 0.4
fluoromethyl: 65.4 ± 0.4, 10.6 ± 0.4
trifluoromethyl: 65.6 ± 0.6, 12.6 ± 0.6
chloro: 65.7 ± 0.3, 14.6 ± 0.4
aminomethyl: 65.7 ± 0.4, 9.5 ± 0.4
hydroxy: 65.8 ± 0.4, 14.6 ± 0.3
cyclobutyl: 65.8 ± 0.6, 7.6 ± 0.6
acetoxy: 65.8 ± 0.6, 14.1 ± 0.6
oxiranyl: 65.8 ± 0.5, 11.6 ± 0.5
4-cyanophenyl: 65.9 ± 0.8, 10.9 ± 0.8
4-(trifluoromethyl)phenyl: 65.9 ± 1.0, 10.8 ± 1.0
4-chlorophenyl: 65.9 ± 0.8, 10.6 ± 0.8
2-hydroxyethyl: 65.9 ± 0.5, 9.3 ± 0.5
mercapto: 65.9 ± 0.3, 13.1 ± 0.4
4-fluorophenyl: 65.9 ± 0.8, 10.6 ± 0.8
phenyl: 66.0 ± 0.7, 10.5 ± 0.7
4-aminophenyl: 66.0 ± 0.8, 10.4 ± 0.8
4-methylphenyl: 66.0 ± 0.8, 10.4 ± 0.8
dimethylphosphino: 66.0 ± 0.5, 8.5 ± 0.5
tert-butyl: 66.0 ± 0.6, 6.6 ± 0.6
4-methoxyphenyl: 66.1 ± 0.8, 10.7 ± 0.8
trifluoromethoxy: 66.1 ± 0.6, 15.7 ± 0.6
fluoro: 66.2 ± 0.3, 14.9 ± 0.4
allyl: 66.3 ± 0.5, 8.1 ± 0.5
phenoxy: 66.3 ± 0.8, 13.9 ± 0.8
methylsulfinyl: 66.3 ± 0.5, 15.4 ± 0.5
2-thienyl: 66.4 ± 0.6, 11.5 ± 0.6
isopropyl: 66.5 ± 0.5, 7.9 ± 0.5
carboxymethyl: 66.5 ± 0.6, 10.7 ± 0.6
vinyl: 66.5 ± 0.4, 9.7 ± 0.4
cyano: 66.5 ± 0.4, 15.6 ± 0.4
methoxy: 66.5 ± 0.4, 12.8 ± 0.4
amino: 66.6 ± 0.3, 11.5 ± 0.3
trimethylsilyl: 66.8 ± 0.6, 7.4 ± 0.6
methoxymethyl: 66.8 ± 0.5, 10.1 ± 0.5
ethyl: 66.8 ± 0.4, 8.0 ± 0.4
H: 66.8 ± 0.3, 8.2 ± 0.3
cyclopropyl: 67.0 ± 0.5, 9.1 ± 0.5
dimethylamino: 67.1 ± 0.5, 11.5 ± 0.5
benzyl: 67.5 ± 0.8, 9.2 ± 0.8
methylthio: 69.3 ± 0.4, 12.7 ± 0.4